Calculated relative energies of isomers, eV (gas phase, no zero-point energy; best shapes found; from a machine-learned potential, ±0.03 eV)

| isomer | energy |
|---|---|
| C=CC(C)(NC)OC=O | 0.00 |
| C=CC1(NC)COCO1 | 0.74 |
| C=C/C(COCO)=N/C | 1.06 |
| C[C@H]1N(C)[C@]12COCO2 | 1.22 |
| C=C=C(COCO)NC | 1.65 |